Calculated reactions, lowest barriers found (electronic energies, gas phase; relative to separate molecules; ±1.3 kcal/mol)

C=CO.COc1ccc(C2=CC(=O)NC2=O)cc1
1. COC1=C[C@@H]2C[C@H](O)[C@@H]3C(=O)NC(=O)C3=C2C=C1; Ea = 29.4 kcal/mol   energy change -11.5 kcal/mol  ([4+2] cycloaddition)